Calculated reactions (gas phase, electronic energies; relative to separate molecules; closed-shell steps only)

C=C=C1CCOC(N)C1

| product | barrier (kcal/mol) |
|---|---|
| C=C=C(CC=N)CCO | 66 ± 1 |
| C=C=C(C=C)CC(N)O | 82 ± 1 |
| C=C=C(CC)CC(N)=O | 98 ± 2 |
| C=C=C(C)CCOC=N | 100 ± 1 |


C[C@H]1CSC[C@]1(C)O

| product | barrier (kcal/mol) |
|---|---|
| CC1=CSCC1C.O | 73 ± 1 |
| CSCC(C)C(C)=O | 85 ± 1 |
| CCCSCC(C)=O | 88 ± 1 |
| C.CC1CSCC1=O | 88 ± 1 |
| CSC/C(C)=C(\C)O | 108 ± 1 |


BrCC1BSO1.NSOC(=O)O

| product | barrier (kcal/mol) |
|---|---|
| NSO[C@H](O)OB1SO[C@H]1CBr | 17 ± 1 |


CCC(C)(/C=C\F)OCO

| product | barrier (kcal/mol) |
|---|---|
| CC/C(C)=C/CF.O=CO | 45 ± 1 |
| C=O.CCC(C)(O)/C=C\F | 46 ± 1 |
| C=O.CC/C(C)=C/C(O)F | 55 ± 1 |
| CC[C@]1(C)OCO[C@H]1CF | 62 ± 1 |
| CC[C@]1(C)C[C@H](F)OCO1 | 65 ± 1 |
| CC[C@]1(C)OCO[C@@H]1CF | 67 ± 1 |
| C=C(/C=C\F)CC.OCO | 67 ± 1 |